Computed reactions and their energies (gas phase, no zero-point energy; reactants and products apart; closed-shell steps only)

Start: C1CN1.CBC
- CB(C)N1CC1.[H][H]: reaction energy -23.1 ± 0.4 kcal/mol
- C.CBC1CN1: reaction energy -6.9 ± 0.4 kcal/mol
- CNCB(C)C: reaction energy -37.9 ± 0.4 kcal/mol
- C=[NH+]C[BH-](C)C: reaction energy -2.5 ± 0.4 kcal/mol

Start: CC1(CCl)C[OH+]1
- C[C+](CO)CCl: reaction energy 4.7 ± 0.4 kcal/mol  (ring opening)
- CC1(O)C[Cl+]C1: reaction energy 8.7 ± 0.4 kcal/mol  ([1,4] shift of a group)

Start: F.N#CC1CN1
- N=C(F)C1CN1: reaction energy -7.0 ± 0.4 kcal/mol  (addition)
- N#CC(N)CF: reaction energy -23.5 ± 0.4 kcal/mol

Start: FC(F)(F)OC1CN1.c1ccoc1
- NC(Cc1ccco1)OC(F)(F)F: reaction energy -45.5 ± 0.9 kcal/mol
- FC(F)(F)O[C@H]1CN1[C@H]1CC=CO1: reaction energy -8.0 ± 0.9 kcal/mol  (addition)
- FC(F)(F)O[C@H]1CN1[C@H]1C=CCO1: reaction energy -1.7 ± 0.9 kcal/mol  (addition)
- FC(F)(F)O[C@H]1N[C@H]1[C@H]1C=CCO1: reaction energy -4.2 ± 0.9 kcal/mol  (addition)
- FC(F)(F)O[C@]1([C@H]2C=CCO2)CN1: reaction energy -5.6 ± 0.9 kcal/mol  (addition)

Start: C=P.FC1CN1
- CPN1CC1F: reaction energy -32.8 ± 0.4 kcal/mol  (addition)
- C=PN1CC1F.[H][H]: reaction energy 1.2 ± 0.4 kcal/mol
- FC1CN1CP: reaction energy -19.3 ± 0.4 kcal/mol  (addition)

Start: CCSC(C=O)/C(C)=N/N
- C/C(=C\C=O)NN.CC=S: reaction energy 23.8 ± 0.7 kcal/mol
- CC(/C=C/O)=N\N.CC=S: reaction energy 28.8 ± 0.7 kcal/mol
- C/C(=N\N)C(S)C=O.C=C: reaction energy 27.2 ± 0.7 kcal/mol  (loss of ethylene)
- C/C(=N\N)[C@H]1SCC[C@@H]1O: reaction energy -11.2 ± 0.7 kcal/mol